Addition, calculated reaction energy and barrier (gas phase, electronic energies; relative to separate molecules; ±0.7 kcal/mol)

reaction energy, barrier in kcal/mol
Br.O=C1C=C(c2cccs2)C(=O)N1>>O=C1C=C(c2cccs2)C(O)(Br)N1  3  19
BC.CC(=O)CN=C=N>>CBOC(C)CN=C=N  -56  0
O=C1C=C(CO)C(=O)N1.O=CO>>O=COC1(CO)CC(=O)NC1=O  -14  34
C=CC=C.CC(=O)CN=C=N>>C=CC(C)N(C#N)CC(C)=O  -21  32
C=CC(=C)C.N=C=NCBr>>C=C(C)CCC(=N)/N=C\Br  -23  31
N=C=NCOC(F)(F)F.[SiH4]>>N=CN([SiH3])COC(F)(F)F  -43  35